Calculated reactions (electronic energies, gas phase; closed-shell steps only; machine-learned potential, ±0.5 kcal/mol)

From NC(N)C(=S)NS
  NC(N)/C(S)=N\S   barrier 38.3 kcal/mol  ([1,3] hydrogen shift)
  NC(N)C1(S)NS1   barrier 47.8 kcal/mol
  N.N=CC(=S)NS   barrier 49.4 kcal/mol  (loss of ammonia)
  NC(N)=C(S)NS   barrier 67.1 kcal/mol  ([1,3] hydrogen shift)

---

From C=C(CC)C(N)(CC)NC
  C=C(CC)/C(CC)=N/C.N   barrier 59.8 kcal/mol  (loss of ammonia)
  C=C(CC)C(=N)NC.CC   barrier 86.1 kcal/mol  (loss of ethane)